Calculated start, saddle point and product (electronic energies, gas phase; from a machine-learned potential, ±3 kJ/mol)

C#CCCC(=O)OO[N+](=O)[O-] → C#CCC=C=O.O=[N+]([O-])OO

16
reactant, positions in Å
C 0.481 0.367 1.208
C -0.368 0.677 0.005
O -1.441 1.182 -0.030
O 0.346 0.311 -1.135
O -0.417 0.546 -2.289
N -0.303 1.988 -2.647
O -0.933 2.203 -3.632
O 0.366 2.667 -1.939
C 1.041 -1.060 1.213
C -0.024 -2.059 1.170
C -0.939 -2.841 1.119
H -0.147 0.541 2.078
H 1.302 1.084 1.221
H 1.635 -1.196 2.116
H 1.708 -1.203 0.364
H -1.738 -3.538 1.072

16
transition state, 305 kJ/mol above the reactant
C -0.252 0.410 0.739
C -1.473 0.232 0.165
O -2.491 0.188 -0.337
O -0.008 -0.195 -1.912
O 0.385 0.732 -2.859
N 0.818 1.876 -2.321
O 1.218 2.729 -3.057
O 0.785 2.008 -1.047
C 0.639 -0.826 0.895
C 0.046 -1.849 1.751
C -0.494 -2.685 2.431
H -0.339 1.061 1.605
H 0.268 1.133 -0.404
H 1.585 -0.488 1.313
H 0.845 -1.227 -0.096
H -0.958 -3.432 3.026

16
product, +139 kJ/mol relative to the reactant
C -0.556 -0.197 0.353
C -1.566 -0.007 -0.476
O -2.423 0.166 -1.234
O 1.695 0.629 -1.546
O 1.230 1.658 -2.382
N 1.145 2.910 -1.605
O 0.956 3.838 -2.329
O 1.236 2.817 -0.419
C 0.014 -1.577 0.609
C -0.475 -2.167 1.857
C -0.891 -2.630 2.888
H -0.302 0.634 0.997
H 0.892 0.396 -1.038
H 1.103 -1.511 0.650
H -0.225 -2.242 -0.221
H -1.261 -3.053 3.789

Changing bonds at start, saddle and product (Å; atoms numbered as listed): C1–H13 1.09, 1.45, 2.09; C2–O4 1.39, 2.58, 3.49; O4–H13 2.66, 2.03, 0.98


C=[O+]C.CC(Cl)C=O → C=O.C=[O+]CC(C)Cl

18
reactant, positions in Å
C -0.525 -2.691 -0.352
C 0.109 -1.546 -1.129
Cl -1.090 -0.286 -1.503
C 1.286 -0.993 -0.377
O 1.458 0.156 -0.032
H -0.933 -2.337 0.592
H -1.327 -3.129 -0.941
H 0.218 -3.461 -0.153
H 0.487 -1.909 -2.088
H 2.042 -1.751 -0.124
C 0.727 2.287 -0.193
O 0.462 2.588 0.986
C -0.879 2.324 1.518
H 1.732 2.512 -0.524
H -0.039 1.926 -0.869
H -1.260 3.283 1.843
H -1.489 1.872 0.743
H -0.728 1.657 2.358

18
transition state, 89 kJ/mol above the reactant
C -1.055 -2.006 0.145
C -0.227 -1.134 -0.779
Cl -1.272 -0.088 -1.765
C 0.840 -0.392 -0.010
O 1.629 0.540 -0.523
H -1.639 -1.397 0.836
H -1.745 -2.605 -0.442
H -0.411 -2.677 0.712
H 0.334 -1.749 -1.487
H 1.412 -1.053 0.644
C 1.093 1.864 -0.681
O 0.738 2.211 0.638
C -0.247 1.459 1.115
H 1.914 2.493 -0.990
H 0.238 1.877 -1.348
H -0.322 1.503 2.196
H -1.171 1.420 0.541
H 0.146 0.235 0.957

18
product, +13 kJ/mol relative to the reactant
C -0.307 -2.995 -0.488
C 0.053 -1.601 -0.958
Cl -1.317 -0.873 -1.855
C 0.387 -0.712 0.215
O 0.817 0.597 -0.264
H -1.153 -2.967 0.194
H -0.571 -3.617 -1.338
H 0.545 -3.447 0.020
H 0.887 -1.618 -1.656
H 1.239 -1.103 0.763
C -0.043 1.542 -0.286
O 0.098 2.368 1.332
C 0.263 3.578 1.394
H 0.242 2.388 -0.899
H -1.095 1.311 -0.165
H 0.373 4.044 2.373
H 0.302 4.195 0.493
H -0.465 -0.586 0.881

Bond lengths, start to saddle to product (Å; atoms in order): C11–O12 1.24, 1.41, 1.82; C13–H18 1.08, 1.29, 4.26; C4–H18 4.31, 1.35, 1.09; O5–C11 2.26, 1.44, 1.28